Isomers, calculated energies in kJ/mol (gas phase, no zero-point energy; best shapes found; machine-learned potential, ±4 kJ/mol)

CC(=O)OCOCOCS(C)=O < CC(=O)OCOCO[CH-][S+](C)O < C=C(O)OCOCOCS(C)=O ≈ [CH2-][S+](O)COCOCOC(C)=O
0, 119, 125, 125